Loss of ethanol, calculated (gas phase, electronic energies; products apart; closed-shell steps only; from a machine-learned potential)

(reaction energy, barrier; kJ/mol)
CCOC(F)(F)S | CCO.FC(F)=S | 88 ± 2 | 174 ± 2
CCOC1NOCO1 | C1=NOCO1.CCO | 41 ± 2 | 228 ± 2
CCOC(N)CCC(C)=O | CC(=O)CCC=N.CCO | 64 ± 3 | 235 ± 3
CCO/C(C)=C\O | C=C=CO.CCO | 150 ± 1 | 339 ± 1